Calculated relative energies of isomers, kJ/mol (electronic energies, gas phase; best shapes found; ±3 kJ/mol)

C=C/C(=C/NC)CC=O < C=N/C=C(\CC)CC=O < C/N=C\[C@H]1C=CO[C@@H]1C < C/C=C(/C=N\C)CC=O < C/C=C(/C=N\C)\C=C\O < C=N[C@H]1[C@H](C)[C@@H]1CC=O
0, 9, 14, 23, 39, 47

---

C=N[C@H]1C[C@@H](C)[C@H](C)C1=N < C=N[C@H]1C[C@H](CC)CC1=N < C=N[C@H]1C[C@H]2C[C@]1(N)[C@H]2C < C/N=C/C[C@H]1CC(=N)[C@H]1C
0, 12, 62, 83